Calculated reactions, lowest barriers found (electronic energies, gas phase; reactants and products apart; closed-shell steps only; ±0.7 kcal/mol)

**FC(F)(F)Oc1ccccn1.NN**
→ NNC1C=CCC(OC(F)(F)F)=N1: Ea = 44.4 kcal/mol; energy change 6.9 kcal/mol  (addition)
→ NNC1C=NC(OC(F)(F)F)=CC1: Ea = 68.2 kcal/mol; energy change 15.9 kcal/mol  (addition)
**Clc1ccccn1.NN**
→ NNC1(Cl)C=CCC=N1: Ea = 41.0 kcal/mol; energy change 5.4 kcal/mol  (addition)
→ NNC1C=CCN=C1Cl: Ea = 49.6 kcal/mol; energy change 12.0 kcal/mol  (addition)
→ NNC1C=CNC(Cl)=C1: Ea = 51.7 kcal/mol; energy change 9.5 kcal/mol  (addition)
**Cc1ccc(-c2ccccn2)cc1.NN**
→ Cc1ccc(C2=NC(NN)C=CC2)cc1: Ea = 42.9 kcal/mol; energy change 11.1 kcal/mol  (addition)
**NN.[SiH3]c1ccccn1**
→ NN[SiH2]c1ccccn1.[H][H]: Ea = 37.6 kcal/mol; energy change -8.6 kcal/mol
→ NNC1C=CCC([SiH3])=N1: Ea = 42.5 kcal/mol; energy change 9.2 kcal/mol  (addition)
→ NNC1([SiH3])C=CCC=N1: Ea = 45.6 kcal/mol; energy change 8.5 kcal/mol  (addition)
→ NN[C@H]1C=C[C@H]([SiH3])N=C1: Ea = 47.9 kcal/mol; energy change 11.8 kcal/mol  (addition)
→ NN[C@H]1C=CC=N[C@@H]1[SiH3]: Ea = 59.9 kcal/mol; energy change 12.2 kcal/mol  (addition)
→ NNC1([SiH3])CC=CC=N1: Ea = 61.0 kcal/mol; energy change 12.7 kcal/mol  (addition)